Isomers by computed energy, eV (electronic energies, gas phase; best shapes found)

COP[C@@]12CO[C@@H](SC1)[C@@H]2C < COPC/C(CS)=C(/C)C=O < COPC1(CS)COC=C1C < CO[P-][C@@]1(CS)C[O+]=C[C@@H]1C < COP[C@@]1(CS)C=[O+][CH-][C@H]1C
0.00, 0.37 ± 0.03, 0.50 ± 0.03, 2.43 ± 0.09, 2.66 ± 0.03